Addition, calculated barrier and reaction energy (electronic energies, gas phase; relative to separate molecules; closed-shell steps only; from a machine-learned potential)

(barrier, reaction energy; kcal/mol)
- BC.C=Cc1ccc(Cl)cc1 → CBC(C)c1ccc(Cl)cc1: -3.6 ± 0.8, -32.7 ± 0.8
- C=Cc1ccc(OC)cc1.NN → COc1ccc(C(C)NN)cc1: 51.7 ± 0.8, -20.5 ± 0.8
- C=CC(=C)C.CN → C=C(C)C(C)CN: 53.3 ± 2.1, -22.5 ± 0.5
- C=Cc1ccccc1.NN → CC(NN)c1ccccc1: 51.3 ± 0.7, -20.7 ± 0.7
- C=CCF.Oc1ccccc1 → C[C@@H](CF)[C@@H]1C=CC=CC1=O: 34.7 ± 0.8, -8.2 ± 0.8
- C=Cc1ccc(N)cc1.F → C/C=C1/C=CC(N)=CC1F: 46.1 ± 0.8, +15.6 ± 0.7
- C=CC(F)(F)F.Nc1ccccc1 → C[C@@H]([C@H]1C=CC=CC1=N)C(F)(F)F: 43.7 ± 0.9, +1.3 ± 0.9
- C=Cc1ccco1.c1ccncc1 → C=C(c1ccco1)C1C=CCC=N1: 60.5 ± 1.0, +9.3 ± 0.9
- C=CC(=C)C.C=COC(F)(F)F → C=CC(=C)CC(C)OC(F)(F)F: 38.3 ± 0.8, -27.6 ± 0.8
- CC(=O)N=S.CNC1NCS1 → CN[C@@H]1SCN1[C@@](C)(O)N=S: 41.1 ± 2.1, -10.1 ± 2.1
- C=CC1CC1.CO → COC(C)C1CC1: 50.0 ± 0.3, -18.5 ± 0.3
- Br/C=C1\CCN1.C/N=C1\CNO1 → C=N[C@@]1([C@]2(CBr)CCN2)CNO1: 41.4 ± 0.8, -17.7 ± 0.8
- BO.C=CC(N)=O → CC(BO)C(N)=O: 11.7 ± 0.5, -34.8 ± 0.5
- C=CCC(=O)O.c1ccoc1 → O=C(O)/C=C/CC1C=COC1: 40.6 ± 0.4, -8.2 ± 0.5
- C=CC=C.C=CCOC → C=CC(C)C/C=C\OC: 35.2 ± 0.4, -25.1 ± 0.4
- C=Cc1ccc(OC)cc1.S → COc1ccc(C(C)S)cc1: 42.2 ± 2.1, -19.3 ± 0.8
- C=Cc1ccc(C)cc1.O → C=CC1(O)C=CC(C)=CC1: 73.5 ± 0.4, +23.3 ± 0.4
- C=CC(F)F.C=COC → COCCCC=C(F)F: 38.9 ± 0.6, -17.5 ± 0.6
- C#N.C=CS(C)(=O)=O → CC=S(C)(=O)OC#N: 88.3 ± 0.6, +29.1 ± 0.6
- C=C[SiH3].NN → NNCC[SiH3]: 42.5 ± 0.4, -21.0 ± 0.3
- C=CC(F)F.CS → CSCCC(F)F: 46.7 ± 0.5, -25.7 ± 0.5
- BC.C=Cc1ccccc1 → BCC1(C=C)C=CCC=C1: 58.0 ± 0.7, +17.4 ± 0.7
- BO.C=CCC=C → BOC(C)CC=C: 49.1 ± 0.5, -18.7 ± 0.5
- C#CC=C.S → C#CCCS: 53.5 ± 0.3, -19.9 ± 0.3
- C=C[SiH3].Oc1ccccc1 → C=C[SiH2]C1C=CCC(O)=C1: 51.6 ± 0.7, +2.0 ± 0.7